Easiest reactions found, calculated (electronic energies, gas phase; products apart; closed-shell steps only)

N#CN1CCCC1(N)O
- N=C=NCCCC(N)=O: Ea = 23 ± 1 kcal/mol, ΔE = -5 ± 1 kcal/mol
- N#CNCCCC(N)=O: Ea = 28 ± 1 kcal/mol, ΔE = -10 ± 1 kcal/mol
- N=C=NCCCC(=N)O: Ea = 31 ± 1 kcal/mol, ΔE = 9 ± 1 kcal/mol
- N.N#CN1CCCC1=O: Ea = 41 ± 1 kcal/mol, ΔE = 0 ± 1 kcal/mol  (loss of ammonia)

---

C=CCC(CC)CF
- C/C=C/CF.C=CC: Ea = 58 ± 1 kcal/mol, ΔE = 22 ± 1 kcal/mol  (loss of propene)
- C/C=C\CF.C=CC: Ea = 59 ± 1 kcal/mol, ΔE = 23 ± 1 kcal/mol  (loss of propene)
- C=CC.CC/C=C/F: Ea = 61 ± 1 kcal/mol, ΔE = 22 ± 1 kcal/mol  (loss of propene)
- C=CCC(=C)CC.F: Ea = 63 ± 1 kcal/mol, ΔE = 10 ± 1 kcal/mol  (loss of hydrogen fluoride)
- C[C@H]1[C@H](CF)C[C@H]1C: Ea = 69 ± 2 kcal/mol, ΔE = -1 ± 1 kcal/mol
- CC[C@H]1C[C@H](C)[C@H]1F: Ea = 98 ± 1 kcal/mol, ΔE = -3 ± 1 kcal/mol
- C[C@H]1[C@@H](CF)C[C@@H]1C: Ea = 100 ± 1 kcal/mol, ΔE = 0 ± 1 kcal/mol
- FCC1CCCCC1: Ea = 112 ± 1 kcal/mol, ΔE = -23 ± 1 kcal/mol

---

CC1=C(F)NOC(C)C1
- C=C(C)C(=N)F.CC=O: Ea = 22 ± 1 kcal/mol, ΔE = -21 ± 1 kcal/mol  (retro-[4+2] cycloaddition)
- CC1=C=NOC(C)C1.F: Ea = 77 ± 1 kcal/mol, ΔE = 45 ± 1 kcal/mol  (loss of hydrogen fluoride)

---

N[C@H](Cl)O[C@@](N)(O)Cl
- Cl.NC(=O)OC(N)Cl: Ea = 4 ± 1 kcal/mol, ΔE = -13 ± 1 kcal/mol  (loss of hydrogen chloride)
- Cl.N=C(O)Cl.NC=O: Ea = 13 ± 1 kcal/mol, ΔE = 8 ± 1 kcal/mol
- Cl.N=COC(N)(O)Cl: Ea = 25 ± 1 kcal/mol, ΔE = 8 ± 1 kcal/mol  (loss of hydrogen chloride)
- NC(=O)Cl.NC(O)Cl: Ea = 32 ± 1 kcal/mol, ΔE = -6 ± 1 kcal/mol

---

CCCC1(SCN)OCP1
- C=O.CCCC(=P)SCN: Ea = 45 ± 1 kcal/mol, ΔE = 15 ± 1 kcal/mol  (retro-[2+2] cycloaddition)
- C=N.CCCC1(S)OCP1: Ea = 50 ± 1 kcal/mol, ΔE = 25 ± 1 kcal/mol
- CCCC1=PCO1.NCS: Ea = 52 ± 1 kcal/mol, ΔE = 15 ± 1 kcal/mol
- CCC/C(=P\CO)SCN: Ea = 63 ± 1 kcal/mol, ΔE = -3 ± 1 kcal/mol
- CCC/C(=P/CO)SCN: Ea = 64 ± 1 kcal/mol, ΔE = -3 ± 1 kcal/mol

---

COOC(C)C(N)=O
- COOC(C)C(=N)O: Ea = 48 ± 1 kcal/mol, ΔE = 13 ± 1 kcal/mol  ([1,3] hydrogen shift)
- COO/C(C)=C(\N)O: Ea = 69 ± 1 kcal/mol, ΔE = 24 ± 1 kcal/mol  ([1,3] hydrogen shift)
- CCOOC.N=C=O: Ea = 91 ± 1 kcal/mol, ΔE = 19 ± 1 kcal/mol  (loss of isocyanic acid)